Addition, calculated barrier and reaction energy (electronic energies, gas phase; relative to separate molecules; closed-shell steps only; from a machine-learned potential)

barrier, reaction energy in kcal/mol
C=C/C=C\NC(C)=O.[SiH4] → CC(=O)NC/C=C/C[SiH3]: 56.7 ± 0.7, -24.7 ± 0.6
C#N.C/C=C/NC(C)=O → C=CC(C=N)NC(C)=O: 39.1 ± 0.6, -5.9 ± 0.6
C=C(C)Br.Nc1ccccc1 → C=C(Br)CC1CC=CC=C1N: 52.4 ± 0.9, 10.3 ± 0.8
C=C/C=C/N(C)C.F → C/C=C\C(F)N(C)C: 25.9 ± 0.6, -10.5 ± 0.6
C#[N+][O-].C/C=C/OC → CCC(C#[N+][O-])OC: 37.4 ± 0.6, -24.3 ± 0.6
Br.C#C/C=C\C=C → C#CC/C=C\CBr: 29.3 ± 0.5, -12.3 ± 0.5
BO.C=C(C)C → CC(C)CBO: 10.9 ± 0.4, -31.1 ± 0.4
C#[N+][O-].C/C=C/N → N/C=C/C/C=N\O: 47.4 ± 0.5, -33.0 ± 0.5
C=C(C)C(=O)OC.C=CO → COC(=O)C(C)(C)CC=O: 27.9 ± 0.4, -31.6 ± 0.4
C=C(C)C(=O)O.C=P → C=C(CPC)C(=O)O: 12.7 ± 0.6, -28.7 ± 0.6